Easiest reactions found, calculated (electronic energies, gas phase; reactants and products apart)

product, barrier, reaction energy (kJ/mol)

**C#CC/N=N\C.CC#CN**
C#CCN(NC)C(C)=C=N	104 ± 3	-122 ± 3
C/N=N\C/C=C/C(C)=C=N	104 ± 3	-227 ± 3
C=C(C/N=N\C)C(C)=C=N	116 ± 3	-226 ± 3
C/C=C(\N)C=C=C/N=N\C	143 ± 3	-208 ± 3

---

**C/C(CO)=C(/C)CC(N)=O**
C/C(CO)=C(/C)CC(=N)O	194 ± 3	+46 ± 3
C=C(C)C(=C)CC(N)=O.O	271 ± 3	+36 ± 3
C[C@H]1CC(=O)N[C@]1(C)CO	310 ± 3	-66 ± 3
CC(C)=C(C)CO.N=C=O	359 ± 3	+69 ± 3

---

**CCC(O)=S.NSN=S**
CCC(=O)SSNSN	-5 ± 3	-141 ± 3
CCC(=O)SN(S)SN	64 ± 3	-67 ± 3
CCC(N)(O)SSN=S	106 ± 3	-71 ± 9

---

**C=CC(F)N=C(C)C**
C=C/C=N/C(=C)C.F	202 ± 2	+43 ± 2
C=C(C)N1[C@H](C)[C@H]1F	228 ± 2	+60 ± 2
CC(C)=NC1(F)CC1	289 ± 2	+25 ± 2
C#C.CC(C)/N=C\F	303 ± 2	+153 ± 2
C=C[C-](F)[NH+]=C(C)C	336 ± 2	+136 ± 3
C/C=C(\F)N=C(C)C	375 ± 2	-23 ± 2